Calculated reaction energies (gas phase, electronic energies; reactants and products apart; closed-shell steps only; from a machine-learned potential, ±0.6 kcal/mol)

From BC(=S)Cl.C[C@H]1C[C@@]1(N)F
* CC([BH2-]C(=S)Cl)CC(=[NH2+])F, ΔE -15 kcal/mol
* C[C@H]1C[C@@](N)(F)[S+]=C1[BH2-]Cl, ΔE -58 kcal/mol
* C=CC.[NH2+]=C(F)C1(Cl)[BH2-]S1, ΔE -13 kcal/mol

From CC#CC#CC(=O)F
* CC#CC(F)=C=C=O, ΔE 13 kcal/mol  ([1,3] shift of a group)
* CC1=C=C=C=C(F)O1, ΔE 61 kcal/mol  (ring closure (ring of 6))
* C=C=C=C=CC(=O)F, ΔE 4 kcal/mol  ([1,5] hydrogen shift)

From CSC1=C(C)C(=O)C1
* C=C(SC)C(C)=C=O, ΔE 6 kcal/mol  (ring opening)
* C.C=C1C(=O)CC1=S, ΔE 23 kcal/mol  (loss of methane)
* CSC1=C(C)C(O)=C1, ΔE 50 kcal/mol  ([1,3] hydrogen shift)
* CC1=C(O)CC12CS2, ΔE 14 kcal/mol